Computed reactions and barriers (gas phase, no zero-point energy; reactants and products apart; from a machine-learned potential)

C=C[CH:4]=[CH2:3].Clc1c[cH:1]c(C2CO2)c[cH:2]1 → C=C[C@@H:4]1[C@H:1]2C=C(Cl)[C@H:2](C=C2[C@H]2CO2)[CH2:3]1 ([4+2] cycloaddition): formed C1-C4, C2-C3; barrier 33.7 ± 1.0 kcal/mol, ΔE = 2.8 ± 1.0 kcal/mol


C(C=[CH2:4])=[CH2:3].F[c:1]1ccc(C2CO2)c[cH:2]1 → F[C@:1]12C=CC([C@@H]3CO3)=C[C@H:2]1[CH2:3]C=C[CH2:4]2 ([4+2] cycloaddition): formed C1-C4, C2-C3; barrier 36.9 ± 1.0 kcal/mol, ΔE = -11.6 ± 1.0 kcal/mol

C(C=[CH2:4])=[CH2:3].Fc1cc[c:1](C2CO2)[cH:2]c1 → FC1=C[C@H:2]2[C@@:1]([C@@H]3CO3)(C=C1)[CH2:3]C=C[CH2:4]2 ([4+2] cycloaddition): formed C1-C3, C2-C4; barrier 41.4 ± 1.0 kcal/mol, ΔE = -5.8 ± 1.0 kcal/mol


C1CC([CH:3]2[CH2:1][O:2]2)C1.C=C[CH:4]=[CH2:5] → C1CC([CH:3]=[O:2])C1.C=C[CH:4]1[CH2:1][CH2:5]1 (exchange): broken C1-O2, C1-C3; formed C1-C4, C1-C5; barrier 47.5 ± 0.5 kcal/mol, ΔE = -12.6 ± 0.4 kcal/mol

C(C=[CH2:3])=[CH2:2].C1CC([CH:1]2CO2)C1 → C(=C/[CH3:3])/[CH2:2][C:1]1(C2CCC2)CO1 (addition): broken C1-H4; formed C1-C2, H4-C3; barrier 56.6 ± 2.0 kcal/mol, ΔE = -26.0 ± 0.4 kcal/mol

C(C=[CH2:3])=[CH2:2].C1CC(C2O[CH2:1]2)C1 → C(=C/[CH3:3])/[CH2:2][C@@H:1]1O[C@H]1C1CCC1 (addition): broken C1-H4; formed C1-C2, H4-C3; barrier 57.8 ± 0.4 kcal/mol, ΔE = -24.8 ± 0.4 kcal/mol

C1CC([CH:2]2C[O:1]2)C1.C=C[CH:3]=[CH2:4] → C=C[C@H:3]1[O:1]C[C@H:2](C2CCC2)[CH2:4]1 (two become one): broken O1-C2; formed O1-C3, C2-C4; barrier 64.4 ± 2.1 kcal/mol, ΔE = -41.0 ± 0.5 kcal/mol